Isomers, calculated energies in kcal/mol (electronic energies, gas phase; best shapes found; from a machine-learned potential, ±0.7 kcal/mol)

isomer,energy
CN(C)CO[SiH2]OS(C)=O,0
CCS(=O)(=O)[SiH2]OCNC,22
CN(C)CO[SiH2]S(C)(=O)=O,25
CN(C)CO[SiH]=S(C)(=O)O,60
C=S(=O)(O)[SiH2]OCN(C)C,71

isomer,energy
C[C@H](CO)[C@H]1CCNC1,0
CCNC/C=C(\C)CO,15
CCN1C[C@H]1[C@H](C)CO,21

isomer,energy
N#CC[SiH](F)OCC(F)F,0
[C-]#[N+][SiH](C)OCC(F)(F)F,31
N#CC[SiH2]OCC(F)(F)F,44
N=C1C[SiH2]OC1C(F)(F)F,47
C=C=N[SiH2]OCC(F)(F)F,53
N=C=C[SiH2]OCC(F)(F)F,64

isomer,energy
C[SiH](F)SC(=O)C=O,0
C[Si@H]1O[C@@H](F)C(=O)S1,2
C[SiH2]OC(=S)C(=O)F,32
C[SiH2]SC(=O)C(=O)F,37